Lowest calculated barriers found (gas phase, electronic energies; reactants and products apart; closed-shell steps only; from a machine-learned potential)

reaction, barrier, reaction energy (kcal/mol)
CCC(CCF)SC#CCO>>C/C=C/CCF.OCC=C=S  41 ± 1  10 ± 1
CCC(CCF)SC#CCO>>C/C=C\CCF.OCC=C=S  42 ± 1  11 ± 1
CCC(CCF)SC#CCO>>CC/C=C/CF.OCC=C=S  43 ± 1  11 ± 1
CCC(CCF)SC#CCO>>CC/C=C/CF.OCC#CS  66 ± 1  26 ± 1
CCC(CCF)SC#CCO>>C#CSC(CC)CCF.C=O  76 ± 1  21 ± 1
CCC(=C=O)N=C=O>>CCC1=NC(=O)C1=O  39 ± 1  6 ± 1
CCC(=C=O)N=C=O>>O=C=C1CCC(O)=N1  82 ± 1  -1 ± 1
CCC(=C=O)N=C=O>>CC1C(O)=C1N=C=O  96 ± 1  35 ± 1
C#CC[C@@](C)(N)[C@@H](O)NC>>C#CCC(C)(N)C=O.CN  34 ± 1  15 ± 1
C#CC[C@@](C)(N)[C@@H](O)NC>>C=C=C.CNC(O)C(C)=N  53 ± 1  21 ± 1
C#CC[C@@](C)(N)[C@@H](O)NC>>C#CCC(C)(N)/C=N\C.O  64 ± 1  18 ± 1
C#CC[C@@](C)(N)[C@@H](O)NC>>C=C(N)C(O)NC.C=C=C  65 ± 1  22 ± 1
C#CC[C@@](C)(N)[C@@H](O)NC>>C[NH+]1[C-]2CNC(C)(C2)C1O  81 ± 1  22 ± 1
O=NC(=O)CS.OC=C=CS>>O=NC(O)(CS)/C(C=S)=C/O  11 ± 2  -48 ± 2
O=NC(=O)CS.OC=C=CS>>O=N[C@@](O)(CS)[C@@H](O)C#CS  28 ± 2  -20 ± 2
CNN(CCl)CSN>>CN.NS/C=N/CCl  66 ± 1  -4 ± 1
CNN(CCl)CSN>>C=N.NSCNCCl  78 ± 1  1 ± 1
C1=CN2NN12>>C1=NN2NC12  19 ± 1  -20 ± 1
C1=CN2NN12>>c1cn[nH]n1  20 ± 2  -103 ± 1
C1=CN2NN12>>C1=C[NH+]2[N-]N12  61 ± 1  37 ± 1
C=C(C)C(N)/C(S)=C\F>>C=C(C)C(N)C(=S)CF  55 ± 1  -4 ± 1
C=C(C)C(N)/C(S)=C\F>>C[C@@H]1CS/C(=C/F)[C@H]1N  56 ± 2  -19 ± 1
C=C(C)C(N)/C(S)=C\F>>C[C@@]12C[C@H](F)[C@]1(S)[C@@H]2N  57 ± 2  5 ± 1
C=C(C)C(N)/C(S)=C\F>>C[C@@H]1CS/C(=C/F)[C@@H]1N  59 ± 2  -19 ± 1
C=C(C)C(N)/C(S)=C\F>>C#CC.N/C=C(/S)CF  69 ± 1  31 ± 1
CC(=N)C(N)C=O>>C/C(N)=C(\N)C=O  49 ± 1  -8 ± 1
CC(=N)C(N)C=O>>C[C@@]1(N)N[C@@H]1C=O  52 ± 1  11 ± 1
CC(=N)C(N)C=O>>C=C1N[C@@H](O)[C@@H]1N  60 ± 1  16 ± 1
CC(=N)C(N)C=O>>CC(=N)/C(N)=C\O  69 ± 1  -3 ± 1
CC(=N)C(N)C=O>>CC(=N)C=N.[C-]#[O+].[H][H]  70 ± 1  30 ± 1
CC(=N)C(N)C=O>>CC1=N[C@@H](O)[C@H]1N  76 ± 1  13 ± 1
CC(=N)C(N)C=O>>C.N#CC(N)C=O  102 ± 1  10 ± 1